[4+2] cycloaddition, calculated (gas phase, electronic energies; relative to separate molecules; from a machine-learned potential, ±0.9 kcal/mol)

(barrier, reaction energy; kcal/mol)
- C=C(Br)C(=O)S.CN1NC=C1P → CN1N[C@@H]2OC(S)=C(Br)C[C@@]21P: 15.4, -24.7
- C=CC(=S)C=C.CC(S)SC=O → C=CC1=CCO[C@@H](S[C@H](C)S)S1: 17.1, -13.7
- C=CNC=O.O=C=NC(=O)S → C=CNC1OC(=O)N=C(S)O1: 18.5, 6.0
- C1=CSOSC=C1.O=C1SC(=O)C1=O → O=C1SC(=O)C12O[C@@H]1C=C[C@H]2SOS1: 22.2, -21.4
- C/C(=C\F)N=N.N#COC1CN1 → CC1=NNN=C(O[C@@H]2CN2)[C@H]1F: 23.1, -37.0
- C#C/C(S)=C/O.C=C=CC(=N)Cl → N=C(Cl)/C=C1/C=C=C(S)C(O)C1: 27.2, -34.3
- C=C1SC1(C)F.O=Cn1ncnc1F → C[C@@]1(F)S[C@@]12C[C@@]1(F)N=CN2N1C=O: 27.6, 0.6
- C1=CSOSC=C1.O=C1SC(=O)C1=O → O=C1S[C@@]2(O[C@H]3C=C[C@@H]2SOS3)C1=O: 28.3, -15.9
- C/N=C(\C)N=N.NC1C=C1Br → CC1=NN[C@@]2(Br)[C@H](N)[C@H]2N1C: 28.3, -67.0
- CC(C)N=C=N.Cc1ccc[nH]1 → CC(C)N1C(=N)[C@@H]2C=C[C@@]1(C)N2: 28.8, 3.9
- C1=NCSN=N1.N=CSO → OSC1NN2N=CN1CS2: 38.5, 9.7
- C#Cc1cnn[nH]1.CC1=C(Br)CP1 → C#C[C@@]12C=NN(N1)[C@@]1(C)PC[C@@]21Br: 40.9, 17.7